Reactions found by calculation (gas phase, electronic energies; products apart; closed-shell steps only; from a machine-learned potential)

C/C(CF)=C(/[C:1](C)=[O:2])[SH:3]>>C/C(CF)=C1/[C:1](C)([OH:2])[S:3]1
broken S3–H4; formed C1–S3, O2–H4
barrier 27.3 ± 0.6 kcal/mol; energy change 12.3 ± 0.6 kcal/mol

CC(/C(S)=C(/C)[CH2:2]F)=[O:1]>>C/C(=C(S)/C(C)=[CH:2]/F)[OH:1]
broken C2–H3; formed O1–H3
barrier 32.9 ± 0.6 kcal/mol; energy change 6.8 ± 0.6 kcal/mol

CC(/C([SH:2])=[C:3](/C)CF)=[O:1]>>C/C(=C1/[S:2][C:3]1(C)CF)[OH:1]
broken S2–H4; formed O1–H4, S2–C3
barrier 34.7 ± 2.1 kcal/mol; energy change 11.8 ± 0.6 kcal/mol

C[C:1](/C([SH:3])=[C:4](/C)CF)=[O:2]>>C[C@:1]1([OH:2])C(=[S:3])[C@:4]1(C)CF
broken S3–H5; formed C1–C4, O2–H5
barrier 39.7 ± 0.6 kcal/mol; energy change 29.5 ± 0.6 kcal/mol

CC(=O)/C(=C(/C)[CH2:2][F:3])[SH:1]>>CC(=O)C(C(C)=[CH2:2])=[S:1].[FH:3]
broken S1–H4, C2–F3; formed F3–H4
barrier 63.3 ± 0.6 kcal/mol; energy change 7.4 ± 0.6 kcal/mol

CC(/C(S)=C(\CF)[CH3:2])=[O:1]>>C/C(=C(\S)C(CF)=[CH2:2])[OH:1]
broken C2–H3; formed O1–H3
barrier 63.4 ± 0.6 kcal/mol; energy change 10.8 ± 0.6 kcal/mol

CC(B[SH:1])/[CH:2]=[C:3](/S)CCF>>C[C@H]1B[S:1][C@:3](S)(CCF)[CH2:2]1
broken S1–H4; formed S1–C3, C2–H4
barrier 52.4 ± 2.1 kcal/mol; energy change -15.1 ± 0.7 kcal/mol

CC(B[SH:1])/[CH:2]=[C:3](/S)CCF>>C[C@H]1B[S:1][C@@:3](S)(CCF)[CH2:2]1
broken S1–H4; formed S1–C3, C2–H4
barrier 54.4 ± 2.2 kcal/mol; energy change -15.7 ± 0.7 kcal/mol

CC(BS)/[CH:1]=C(\CCF)[SH:2]>>CC(BS)[CH2:1]C(CCF)=[S:2]
broken S2–H3; formed C1–H3
barrier 56.2 ± 0.7 kcal/mol; energy change -0.8 ± 0.7 kcal/mol

CCC(CC)C(C)/[C:1](N)=[CH:2]/O>>CCC(CC)[C@H](C)[C@H:1](N)[C:2]O
broken C2–H3; formed C1–H3
barrier 70.7 ± 0.8 kcal/mol; energy change 46.3 ± 0.8 kcal/mol